[1,4] hydrogen shift, calculated (gas phase, electronic energies; closed-shell steps only)

barrier, reaction energy in eV
- C=C[CH+]C(=O)OC → C=C=C/C(O)=[O+]/C: 0.98 ± 0.01, -0.89 ± 0.01
- C=C[CH+]COC → C=C=CC[OH+]C: 1.29 ± 0.01, 0.20 ± 0.01
- C=C[CH+]C → [CH2+]/C=C\C: 1.71 ± 0.02, 0.12 ± 0.01
- CCC1=N[C@H](N)[C@H](SC)[SiH2]1 → CCC1=N[C@H]([NH3+])[C@H](SC)[SiH-]1: 1.99 ± 0.03, 1.69 ± 0.03
- CC(O)(C#N)N=C=CS → CC(O)(C#N)[NH+]=C=C[S-]: 2.05 ± 0.03, 0.91 ± 0.03
- C=C(NC)/C(N)=C/C → C=C([N-]C)C(=[NH2+])CC: 2.08 ± 0.02, 1.20 ± 0.02
- CCN(C#CO)CCl → C/C=[N+](\[C-]=C\O)CCl: 2.25 ± 0.02, 0.63 ± 0.03
- OC#COCC1CC1 → O/C=[C-]/[O+]=C\C1CC1: 2.32 ± 0.01, 1.09 ± 0.01
- CC1CC=NS1 → CC1C=CN=[SH]1: 2.33 ± 0.02, 1.80 ± 0.02
- C=C1SC[SiH2]C1CC → CCC1[SiH-]C[S+]=C1C: 2.55 ± 0.02, 1.70 ± 0.02
- C=NNC(C)C(=C)CC → C=C(CC)[C-](C)/[NH+]=N/C: 3.02 ± 0.03, 0.53 ± 0.03
- C=C=C1NCC(C)N1 → C=C[C-]1NCC(C)=[NH+]1: 3.12 ± 0.02, 0.59 ± 0.02